Lowest calculated barriers found (electronic energies, gas phase; products apart; ±0.6 kcal/mol)

From CCC1(NC)CCC=N1
* CCC1=NC=CC1.CN, Ea = 46.5 kcal/mol; reaction energy 17.5 kcal/mol
* C=N.CCC1=NCCC1, Ea = 55.9 kcal/mol; reaction energy 17.9 kcal/mol
* C/C=C1\CCC=N1.CN, Ea = 76.9 kcal/mol; reaction energy 18.8 kcal/mol
* CC/C=N\C(CC)=N\C, Ea = 86.7 kcal/mol; reaction energy 12.4 kcal/mol
* CN[C@]12CC[C@H](CC1)N2, Ea = 99.7 kcal/mol; reaction energy -2.3 kcal/mol
* C/N=C1\CCC=N1.CC, Ea = 107.8 kcal/mol; reaction energy 15.7 kcal/mol